Partners for CC(=O)c1ccc(Cl)cc1: lowest computed barriers found (electronic energies, gas phase; relative to separate molecules; ±0.9 kcal/mol)

| partner | products | barrier (kcal/mol) | reaction energy (kcal/mol) |
|---|---|---|---|
| hydrazine | CC(O)(NN)c1ccc(Cl)cc1 | 31.5 | -11.6 |
| hydrogen cyanide | CC(=O)C1=C[C@H]2C=N[C@@H]1C=C2Cl | 44.2 | 22.2 |
| 1,3-butadiene | C=C[C@H]1C[C@H]2C=C(C(C)=O)[C@@H]1C=C2Cl | 32.5 | 1.4 |
| boron trifluoride | C/C(OB(F)F)=C1\C=CC(Cl)=CC1F | 35.9 | 32.8 |
| silane | CC(O[SiH3])c1ccc(Cl)cc1 | 37.3 | -35.5 |
| hydroxylamine | CC(O)(ON)c1ccc(Cl)cc1 | 37.1 | -9.0 |